Isomers by computed energy, kcal/mol (gas phase, electronic energies; best shapes found; ±0.5 kcal/mol)

isomer,energy
C[C@H]1[C@@H](O)NC12CC2,0.0
C[C@H](C1=CC1)[C@H](N)O,15.2
C/C(=C1\[CH-]C1)C([NH3+])O,65.5

---

isomer,energy
C=NC(=C)C(=N)O,0.0
C/N=C1\CN=C1O,13.7
C=NC(=C=O)CN,16.8
C=NC1=C(O)NC1,25.3
OC12CN=C1CN2,59.0